Isomers by computed energy, kcal/mol (gas phase, no zero-point energy; best shapes found)

C=C(/C=C/N=C(/C)Cl)N=N  0.0
C/C(Cl)=N/C#C/C(C)=N\N  6.6 ± 0.7
CC(=C=C/N=C(/C)Cl)N=N  14.5 ± 0.7

CC#CC12N=S1N2  0.0
CC(=N)C#CN=S  14.7 ± 2.1
CC1=C=C(N=[SH+])[N-]1  50.4 ± 2.1
CC1=C=C(N=S)N1  52.9 ± 2.1

O=C1NC1(F)CO  0.0
N=C1OC1(F)CO  4.1 ± 0.5
OC/C(F)=C1/NO1  53.8 ± 0.5
OC[C@@]1(F)[C@H]2ON21  58.9 ± 0.5

C1=[S+]CCCC1  0.0
C1CC2[SH+]C2C1  5.9 ± 0.4
SC1C[CH+]CC1  32.5 ± 0.4
CCCC1C=[S+]1  41.5 ± 0.4